Calculated reactions, lowest barriers found (gas phase, electronic energies; reactants and products apart; machine-learned potential, ±0.02 eV)

Start: C=C(CC)/C(CCC)=C(\C)O

| product | barrier (eV) | reaction energy (eV) | kind |
|---|---|---|---|
| C=C(O)/C(CCC)=C(\C)CC | 1.71 | +0.04 | [1,5] hydrogen shift |
| C=CC.CCC(C)=C=C(C)O | 2.97 | +1.56 | loss of propene |
| C.C=C(CC)C(=C=O)CCC | 3.90 | +0.54 | loss of methane |


Start: CBC#CF.CC1=C(Cl)NN1

| product | barrier (eV) | reaction energy (eV) | kind |
|---|---|---|---|
| CB/C(=C\F)C1(C)NN=C1Cl | 0.78 | -2.47 | addition |